Lowest calculated barriers found (gas phase, no zero-point energy; relative to separate molecules; products apart, ions in contact)

From NC1=CC(O)C=C1

| product | barrier (kcal/mol) | reaction energy (kcal/mol) |
|---|---|---|
| NC1=CCC(O)=C1 | 31.0 ± 0.5 | -6.0 ± 0.5 |
| NC1=CC=C(O)C1 | 34.5 ± 0.5 | -2.3 ± 0.5 |
| NC1=C[C@H]2O[C@H]2C1 | 56.1 ± 0.5 | 10.5 ± 0.5 |
| NC1=CC=CC1O | 57.8 ± 0.5 | -0.8 ± 0.5 |
| NC1=CC[C@H]2O[C@@H]12 | 70.6 ± 2.1 | 12.5 ± 0.5 |

From O=C1N=C[C@H]2C[C@@]12S

| product | barrier (kcal/mol) | reaction energy (kcal/mol) |
|---|---|---|
| [O-]C1=NC=CCC1=[SH+] | 42.9 ± 2.2 | 26.5 ± 2.1 |
| C=C(S)/C=C\N=C=O | 47.2 ± 2.1 | -4.2 ± 0.6 |
| O=C1NC=CCC1=S | 62.6 ± 0.6 | -15.7 ± 0.6 |
| O=C1N=CCCC1=S | 65.5 ± 0.6 | -4.6 ± 0.6 |
| CC1C=NC(=O)C1=S | 66.4 ± 0.6 | -7.1 ± 0.6 |

From C#CCSN.CSN(O)CN

| product | barrier (kcal/mol) | reaction energy (kcal/mol) |
|---|---|---|
| CSN(CN)O/C=C/CSN | 53.1 ± 0.8 | -31.0 ± 0.8 |
| CSN(O)CN/C=C\CSN | 82.4 ± 0.8 | -35.1 ± 0.8 |

From C=C(Cl)C(F)Br.C=C1CCNN1

| product | barrier (kcal/mol) | reaction energy (kcal/mol) |
|---|---|---|
| F[C@H](Br)[C@H](Cl)CCC1=NNCC1 | 20.9 ± 0.8 | -41.0 ± 0.8 |
| C[C@](Cl)(CC1=NNCC1)[C@H](F)Br | 22.5 ± 0.8 | -42.5 ± 0.8 |
| C=C1NNC[C@H]1C[C@@H](Cl)[C@@H](F)Br | 81.7 ± 0.8 | -27.1 ± 0.8 |

From BC(=C=C=O)C(C)Cl

| product | barrier (kcal/mol) | reaction energy (kcal/mol) |
|---|---|---|
| CC(Cl)C1=C(C=O)B1 | 41.0 ± 0.6 | -18.8 ± 0.6 |
| C[C@H](Cl)[C@@H]1BC1=C=O | 49.5 ± 0.6 | -16.6 ± 0.6 |

From NC(O)(CO)C(=O)Cl

| product | barrier (kcal/mol) | reaction energy (kcal/mol) |
|---|---|---|
| Cl.NC(=O)CO.[C-]#[O+] | 22.3 ± 0.6 | 0.7 ± 0.6 |
| NC(Cl)(CO)C(=O)O | 36.6 ± 0.6 | -10.7 ± 0.6 |
| N.O=C(Cl)C(=O)CO | 40.1 ± 0.6 | 14.5 ± 0.6 |
| Cl.NC1(O)COC1=O | 41.7 ± 0.6 | 14.6 ± 0.6 |
| N[C@]1(CO)O[C@@]1(O)Cl | 55.5 ± 0.6 | 23.7 ± 0.6 |
| N[C@]1(O)CO[C@]1(O)Cl | 55.6 ± 0.6 | 16.9 ± 0.6 |
| N=C(CO)C(=O)Cl.O | 59.4 ± 0.6 | 14.3 ± 0.6 |

From Cn1cc(Br)sc1=N.OCS/N=C/F

| product | barrier (kcal/mol) | reaction energy (kcal/mol) |
|---|---|---|
| C[n+]1cc(Br)sc1N.[O-]CS/N=C/F | 23.3 ± 1.0 | 22.4 ± 1.0 |
| CN1C(=N)S[C@H](Br)[C@H]1OCS/N=C/F | 41.7 ± 1.0 | -15.0 ± 1.0 |

From C=C(C#CF)CNSP

| product | barrier (kcal/mol) | reaction energy (kcal/mol) |
|---|---|---|
| C=C1CNSP/C1=C/F | 28.4 ± 0.8 | -54.1 ± 0.6 |
| CC1(C#CF)CNSP1 | 39.1 ± 2.1 | -21.4 ± 0.6 |
| CC1=C=C(F)PSNC1 | 45.2 ± 0.6 | -30.5 ± 0.6 |